[R]C1=CCC1 with hydrogen fluoride (addition): calculated barriers for 19 substituents R (gas phase, no zero-point energy; relative to separate molecules; lowest routes found; ±0.6 kcal/mol)

R = hydroxymethyl: F.OCC1=CCC1 → OCC1(F)CCC1

barrier, reaction energy (kcal/mol)
- dimethylamino  17  -19
- hydroxymethyl  38  -23
- dimethylphosphino  38  -15
- 2-oxopropyl  40  -21
- tert-butyl  40  -19
- cyclobutyl  41  -20
- trimethylsilyl  41  -15
- benzyl  42  -20
- carboxymethyl  43  -20
- mercapto  43  -18
- propargyl  43  -20
- trifluoromethoxy  43  -22
- fluoro  44  -26
- 4-chlorophenyl  45  -15
- H  46  -20
- formyl  49  -16
- methylsulfonyl  50  -20
- methoxycarbonyl  50  -16
- carboxy  51  -15